Addition, calculated barrier and reaction energy (gas phase, no zero-point energy; relative to separate molecules; closed-shell steps only; from a machine-learned potential)

barrier, reaction energy in kcal/mol
CON[SiH2]C.Cc1occc1F → CON[Si@H](C)[C@]1(C)OCC=C1F: 36.9 ± 0.9, -10.5 ± 0.8
C=COCCF.FCCNCS → FCCNCSCCOCCF: 57.6 ± 0.8, -16.1 ± 0.8
CCC(C)[SiH3].N=C=CC(=O)Cl → CCC(C)([SiH3])C(=N)CC(=O)Cl: 74.0 ± 0.8, -27.7 ± 0.8
CPNC(C)O.CSc1ncco1 → CSC1=NC[C@H](P(C)N[C@@H](C)O)O1: 41.5 ± 0.9, -17.8 ± 0.9
C=CC=C.CCOO → C=CC(C)OOCC: 44.7 ± 0.4, -18.2 ± 0.3
N#CC1=C(S)C1.O=C1CC2ON12 → N#C[C@]1(O[C@@H]2C[C@@H]3ON23)CC1=S: 46.9 ± 0.8, -7.3 ± 0.8
C=C(F)N=O.O[C@H]1C[C@H]1Br → C[C@](F)(N=O)O[C@H]1C[C@H]1Br: 53.6 ± 0.7, -24.4 ± 0.7
Br.OOCc1ccco1 → OOC[C@H]1OC=C[C@@H]1Br: 26.4 ± 0.7, -3.4 ± 0.7
C=CN(O)S.O=NC(=S)N1N2ON21 → C=CN(O)SS/C(=N/O)N1N2ON21: 25.9 ± 0.9, -47.2 ± 0.9
C=[O+][O-].OOCBr → OOCC(Br)OO: 31.7 ± 0.6, -52.1 ± 0.5
O=C(O)C[SiH3].O=C[SiH2]Cl → O=C[Si@H](Cl)O[C@@H](O)C[SiH3]: 30.4 ± 0.6, -30.2 ± 0.6
Br.N#Cc1ccc(COO)cc1 → N#CC1=CC=C(COO)C(Br)C1: 41.7 ± 0.9, 9.1 ± 0.9
FC1=C2CC12Cl.N#CSCC=S → F[C@]1(/N=C/SCC=S)C2=C[C@]21Cl: 25.9 ± 0.8, -11.5 ± 0.8
C=C(C)COO.O=CO → CC(COO)COC=O: 41.4 ± 0.4, -14.3 ± 0.4
BO.N#CCOO → OB/N=C/COO: 22.8 ± 0.5, -30.0 ± 0.5
C#CCOCC.CPC=C=S → CCOC/C=C/SC#CPC: 31.4 ± 0.8, -25.2 ± 0.8
C=N/C(P)=C\O.CPC1(S)CC1 → C/N=C(/P)[C@H](O)[C@H]1C[C@]1(S)PC: 68.3 ± 0.9, -10.7 ± 0.8
CC(=O)NCOO.O=COO → CC(=O)NCOOC(O)OO: 40.6 ± 0.8, -4.8 ± 0.8
COC1CC1=S.O=c1occoc1=O → CO[C@H]1C=C1S[C@@H]1COC(=O)C(=O)O1: 39.0 ± 1.0, -14.0 ± 1.0
C=C=C1CC1F.O=C(Br)C1CS1 → C=C(C1=C[C@H]1F)[C@](O)(Br)[C@H]1CS1: 38.1 ± 0.9, -20.0 ± 0.8
C=CC(=C)OC.COC(=O)COO → C=CC(COOCC(=O)OC)OC: 70.0 ± 0.5, -3.7 ± 0.5
C#[N+][O-].COO → C[O+]([O-])/C=N\O: 24.9 ± 0.4, 15.3 ± 0.4
CC(Cl)CF.N#CC([O-])=C=[SH+] → C[C@H](Cl)[C@H](F)[C@@H](S)C(=O)C#N: 17.5 ± 0.8, -64.8 ± 0.8
C/C=C(\O)Br.N/C(Cl)=C\P → C[C@H](C(=O)Br)[C@@](N)(Cl)CP: 14.6 ± 0.7, -40.6 ± 0.7
CC#CC(C)C.Nc1ncsc(=O)n1 → C/C(=C\C(C)C)n1c(=N)ncsc1=O: 37.2 ± 1.0, -22.9 ± 1.0